Computed barriers and reaction energies (gas phase, electronic energies; products apart; from a machine-learned potential, ±0.6 kcal/mol)

C/[N:1]=C(\S)[O:2][CH:3](C)[NH:4]C>>C/[CH:3]=[N:4]\C.C[NH:1]C(S)=[O:2]
broken O2–C3, N4–H5; formed N1–H5
reaction energy +3 kcal/mol; activation energy 16 kcal/mol

C/[N:1]=C(\S)[O:2][CH:3](C)[NH:4]C>>C/[CH:3]=[N:4]/C.C[NH:1]C(S)=[O:2]
broken O2–C3, N4–H5; formed N1–H5
reaction energy -1 kcal/mol; activation energy 17 kcal/mol

C/N=[C:1](\[SH:2])[O:3]C(C)NC>>CN=[C:1]=[S:2].CNC(C)[OH:3]
broken C1–O3, S2–H4; formed O3–H4
reaction energy +7 kcal/mol; activation energy 38 kcal/mol

CNC(C)O/C(=N/[CH3:1])[SH:2]>>CNC(C)OC(N=[CH2:1])=[S:2].[H:3][H:4]
broken C1–H3, S2–H4; formed H3–H4
reaction energy +31 kcal/mol; activation energy 58 kcal/mol